Isomers by computed energy, kJ/mol (electronic energies, gas phase; best shapes found; ±3 kJ/mol)

CC(C)(C)c1cc(=O)[nH]c(=O)[nH]1 < CC(C)(C)/C(=C/C(=N)O)N=C=O < CC(C)(C)C1=[NH+]C([O-])=NC(=O)C1
0, 158, 167

CC1C(O)CO[PH]1=O < C[C@H](P=O)[C@H](O)CO < C[C@@H]1POOC[C@H]1O
0, 151, 382

C=C(C)CNC(=O)CCN < CC1CN=C(CCN)OC1 < C=C(C)COC(=N)CCN
0, 17, 76

C=CCCNC(=O)CS(C)=O < CC1CCN=C(CS(C)=O)O1 < C=CCCN/C([O-])=C/[S+](C)O < C=CCCNC(=O)O[S+]([CH2-])C < C=CCCNC(=O)C[S+]([CH2-])O < C=CCCNC1(O)C[S+]([CH2-])O1
0, 1, 78, 92, 122, 190

CC(C)CNC(=O)CB(O)O < C=C(NCC(C)C)OB(O)O < C[C@@H]1CN[C@](O)(CB(O)O)C1 < CC(C)C/N=C(/O)CB(O)O < CC(C)CN/C(O)=C\B(O)O < CC(C)C[NH2+][B-]1(O)CC(=O)O1 < CC(C)C[NH2+]C(=O)C=[B-](O)O
0, 36, 39, 68, 73, 91, 125

CC(=O)OCC1NC[SiH2]O1 < CC(=O)OCC(=O)NC[SiH3] < CC(=O)N(C[SiH3])C(=O)CO < CC(=O)OC/C(O)=N\C[SiH3] < CC1(O)OC/C(=N/C[SiH3])O1 < C=C1OCC(O)(NC[SiH3])O1
0, 72, 108, 133, 152, 222